Hydrogen shift, calculated (gas phase, no zero-point energy; closed-shell steps only; machine-learned potential)

barrier, reaction energy in eV
CC1=C(F)C(C)[SiH2]N1C>>CC1=[N+](C)[SiH-][C@H](C)[C@@H]1F  2.07 ± 0.03  0.89 ± 0.03
CC1=NNCC1C>>CC1=C(C)[N-][NH2+]C1  2.57 ± 0.02  1.75 ± 0.02
FC1(F)CCNC1>>FC1(F)[CH-]C[NH2+]C1  3.01 ± 0.02  2.66 ± 0.02
CC1=NCCP(C)C1=O>>CC1=[NH+]CC=P(C)=C1[O-]  3.06 ± 0.03  1.84 ± 0.09
COCCC1(O)CCCN1>>COCCC1(O)[CH-]CC[NH2+]1  3.28 ± 0.03  2.75 ± 0.03
CC1=C(N)CCCC1=S>>CC1C(=[NH2+])CCC=C1[S-]  3.46 ± 0.03  1.70 ± 0.03